Calculated relative energies of isomers, kcal/mol (electronic energies, gas phase; best shapes found; from a machine-learned potential, ±0.6 kcal/mol)

isomer,energy
CC(=O)C1CN(C)O1,0
C=C(O)C1CN(C)O1,12
C/C(O)=C1/CN(C)O1,12

isomer,energy
CSC1(C)CNC(=O)O1,0
CSC(C)/C=N\C(=O)O,12
CSC1(C)CN=C(O)O1,14
CSC(C)(O)CN=C=O,15
CS/C(O)=N\CC(C)=O,22